Computed reactions, easiest found (gas phase, electronic energies; reactants and products apart; closed-shell steps only)

Reactant: CCNC(CN)CO
Product: C=C(CO)NCC.N
Barrier: 298 ± 2 kJ/mol
Reaction energy: 31 ± 2 kJ/mol

Reactant: CCNC(CN)CO
Product: CC/N=C/CO.CN
Barrier: 321 ± 9 kJ/mol
Reaction energy: 69 ± 2 kJ/mol

Reactant: CCNC(CN)CO
Product: C.C=NC(CN)CO
Barrier: 371 ± 9 kJ/mol
Reaction energy: 63 ± 2 kJ/mol

Reactant: CCNC(CN)CO
Product: C=O.CCNCCN
Barrier: 393 ± 2 kJ/mol
Reaction energy: 87 ± 2 kJ/mol

Reactant: CCNC(CN)CO
Product: CCNCC(N)CO
Barrier: 424 ± 2 kJ/mol
Reaction energy: -12 ± 2 kJ/mol

Reactant: C=C1C(=C)C(C)(CS)/C1=C\F
Product: C=C1C(C)=C2[C@@H](F)SC[C@]12C
Barrier: 203 ± 3 kJ/mol
Reaction energy: -54 ± 3 kJ/mol

Reactant: C=C1C(=C)C(C)(CS)/C1=C\F
Product: CC1=C2CSCC2(C)/C1=C\F
Barrier: 214 ± 4 kJ/mol
Reaction energy: -49 ± 3 kJ/mol

Reactant: CC1NC=C1S
Product: C/C=C(\S)C=N
Barrier: 111 ± 2 kJ/mol
Reaction energy: -78 ± 2 kJ/mol

Reactant: CC1NC=C1S
Product: C/C=C(/S)C=N
Barrier: 133 ± 2 kJ/mol
Reaction energy: -77 ± 2 kJ/mol

Reactant: CC1NC=C1S
Product: C[C@@H]1N[C@@H]2S[C@H]12
Barrier: 170 ± 2 kJ/mol
Reaction energy: -11 ± 2 kJ/mol

Reactant: CC1NC=C1S
Product: C[C@@H]1N[C@H]2S[C@@H]12
Barrier: 172 ± 2 kJ/mol
Reaction energy: -13 ± 2 kJ/mol

Reactant: CC1NC=C1S
Product: CC1=[NH+][CH-]C1S
Barrier: 240 ± 2 kJ/mol
Reaction energy: 147 ± 2 kJ/mol

Reactant: CC1(S)B2C=C21.CN1CC=NC1
Product: C=NCN(C)CSC1(C)B2C=C21
Barrier: 260 ± 4 kJ/mol
Reaction energy: -5 ± 4 kJ/mol

Reactant: CC(/C=C/O)(CN)CS
Product: C[C@@]1(CS)CN[C@@H](O)C1
Barrier: 180 ± 3 kJ/mol
Reaction energy: -66 ± 3 kJ/mol

Reactant: CC(/C=C/O)(CN)CS
Product: C/C(=C/CO)CN.C=S
Barrier: 195 ± 3 kJ/mol
Reaction energy: 135 ± 3 kJ/mol

Reactant: CC(/C=C/O)(CN)CS
Product: C[C@@]1(CN)CS[C@@H]1CO
Barrier: 243 ± 9 kJ/mol
Reaction energy: -11 ± 3 kJ/mol

Reactant: CC(/C=C/O)(CN)CS
Product: CC(CN)(CS)CC=O
Barrier: 268 ± 3 kJ/mol
Reaction energy: -37 ± 3 kJ/mol

Reactant: CC(/C=C/O)(CN)CS
Product: C[C@@]1(CS)CN[C@@H]1CO
Barrier: 331 ± 3 kJ/mol
Reaction energy: 41 ± 3 kJ/mol

Reactant: CC(/C=C/O)(CN)CS
Product: C#CC(C)(CN)CS.O
Barrier: 343 ± 3 kJ/mol
Reaction energy: 118 ± 3 kJ/mol

Reactant: CC(/C=C/O)(CN)CS
Product: C=N.CC(/C=C/O)CS
Barrier: 436 ± 3 kJ/mol
Reaction energy: 95 ± 3 kJ/mol

Reactant: CC(O)N/C(O)=C(/O)F
Product: CC=O.N=C(O)C(O)F
Barrier: 160 ± 3 kJ/mol
Reaction energy: -13 ± 3 kJ/mol

Reactant: CC(O)N/C(O)=C(/O)F
Product: C/C=N/C(O)=C(/O)F.O
Barrier: 233 ± 3 kJ/mol
Reaction energy: 46 ± 3 kJ/mol

Reactant: CC(O)N/C(O)=C(/O)F
Product: CC(O)N=C=C(O)F.O
Barrier: 294 ± 3 kJ/mol
Reaction energy: 135 ± 3 kJ/mol

Reactant: CSC1(CO)CCS[SiH2]1
Product: C=C(CCS[SiH2]O)SC
Barrier: 158 ± 3 kJ/mol
Reaction energy: -78 ± 3 kJ/mol

Reactant: CSC1(CO)CCS[SiH2]1
Product: CS[Si@@H]1SCC[C@@H]1CO
Barrier: 293 ± 3 kJ/mol
Reaction energy: -97 ± 3 kJ/mol

Reactant: CSC1(CO)CCS[SiH2]1
Product: CS.O/C=C1\CCS[SiH2]1
Barrier: 301 ± 9 kJ/mol
Reaction energy: 82 ± 3 kJ/mol

Reactant: CSC1(CO)CCS[SiH2]1
Product: C=CC(CO)([SiH2]S)SC
Barrier: 314 ± 3 kJ/mol
Reaction energy: 81 ± 3 kJ/mol

Reactant: CSC1(CO)CCS[SiH2]1
Product: C=O.CSC1CCS[SiH2]1
Barrier: 382 ± 3 kJ/mol
Reaction energy: 90 ± 3 kJ/mol

Reactant: CC(F)(CN)CC1(C)CC1
Product: C=C(CN)CC1(C)CC1.F
Barrier: 232 ± 3 kJ/mol
Reaction energy: 70 ± 3 kJ/mol

Reactant: CC(F)(CN)CC1(C)CC1
Product: C/C(=C/C1(C)CC1)CN.F
Barrier: 245 ± 3 kJ/mol
Reaction energy: 74 ± 3 kJ/mol

Reactant: CC(F)(CN)CC1(C)CC1
Product: C/C(=C\N)CC1(C)CC1.F
Barrier: 247 ± 3 kJ/mol
Reaction energy: 56 ± 3 kJ/mol